Calculated reaction energies (electronic energies, gas phase; products apart; ±0.5 kcal/mol)

reaction, reaction energy (kcal/mol)
C=C=C(/N=N\C=C)SC>>C=C=N/N=C(\C=C)SC  -24.0
CC(/C=C\S)SN>>C/C=C/C=S.NS  +19.9
CC(/C=C\S)SN>>CC(CC=S)SN  +0.1
CC(/C=C\S)SN>>C.NS/C=C/C=S  +14.4